Computed activation energies (gas phase, no zero-point energy; ±9 kJ/mol)

reaction, barrier (kJ/mol)
C[C@H]1CCN=N[C@@]1(C)CN=S >> C[C@H]1CCN2N[C@@]1(C)C=[N+]2[S-]  160